Calculated relative energies of isomers, kcal/mol (gas phase, electronic energies; best shapes found; ±0.6 kcal/mol)

C=CCC/C(=C\C=S)OC  0
C=CCC/C(=C/C=S)OC  4
CO[C@]1(C=C=S)CC[C@H]1C  11

CC/C(C=O)=C/Cl  0
O=CC1(CCl)CC1  5
CCC1=COC1Cl  25